Computed reactions, easiest found (electronic energies, gas phase; reactants and products apart; closed-shell steps only)

# CC/C=C(\[SiH3])NC

| product | barrier (kcal/mol) | reaction energy (kcal/mol) | kind |
|---|---|---|---|
| CCC/C([SiH3])=N/C | 64.4 ± 0.5 | -0.5 ± 0.5 | [1,3] hydrogen shift |

---

# CC([SiH3])(S)C(=S)Cl

| product | barrier (kcal/mol) | reaction energy (kcal/mol) | kind |
|---|---|---|---|
| CC1([SiH3])SC1=S.Cl | 34.6 ± 0.5 | +12.9 ± 0.5 | loss of hydrogen chloride |
| C[C@]1([SiH3])S[C@@]1(S)Cl | 36.3 ± 0.5 | +5.3 ± 0.5 |  |
| CC(S)=C=S.[SiH3]Cl | 36.9 ± 0.5 | -0.5 ± 0.5 |  |
| CC(S)(C=S)[SiH2]Cl | 57.1 ± 0.5 | -36.0 ± 0.5 |  |
| CC([SiH3])=C=S.SCl | 69.2 ± 2.1 | +27.1 ± 0.5 |  |

---

# CN(N)C(F)CN=O

| product | barrier (kcal/mol) | reaction energy (kcal/mol) | kind |
|---|---|---|---|
| CN(N)/C=C/N=O.F | 37.2 ± 0.6 | +6.0 ± 0.6 | loss of hydrogen fluoride |
| C/[N+](N)=C(\F)CN[O-] | 50.7 ± 0.6 | +36.8 ± 2.1 | [1,3] hydrogen shift |
| C/[N+](N)=C(/F)CN[O-] | 51.2 ± 0.6 | +31.2 ± 0.6 | [1,3] hydrogen shift |
| CN(N)C(F)/C=N/O | 60.4 ± 0.6 | -13.7 ± 0.6 | [1,3] hydrogen shift |
| C=NC(F)CN=O.N | 82.9 ± 0.6 | -7.0 ± 0.6 | loss of ammonia |

---

# CC(OC([SiH3])=S)C(C)(F)F

| product | barrier (kcal/mol) | reaction energy (kcal/mol) | kind |
|---|---|---|---|
| CC(O[SiH3])C(C)(F)F.[C-]#[S+] | 43.8 ± 0.7 | +18.3 ± 0.7 |  |
| C=CC(C)(F)F.O=C([SiH3])S | 51.1 ± 0.7 | +19.3 ± 0.7 |  |
| C[C@H](O[C@H]1[SiH2]S1)C(C)(F)F | 68.2 ± 0.7 | -4.6 ± 0.7 |  |
| C=CC(C)(F)F.OC([SiH3])=S | 69.4 ± 0.7 | +18.8 ± 0.7 |  |
| C/C(F)=C(\C)OC([SiH3])=S.F | 72.0 ± 0.7 | +25.0 ± 0.7 | loss of hydrogen fluoride |
| CC(O)C(C)(F)F.[SiH2]=C=S | 77.0 ± 0.7 | +43.6 ± 0.7 |  |

---

# C=CC(=C)OCl.COC(O)CBr

| product | barrier (kcal/mol) | reaction energy (kcal/mol) | kind |
|---|---|---|---|
| C=C(OCl)[C@H](C)O[C@@H](CBr)OC | 50.5 ± 0.8 | -14.1 ± 0.8 | addition |
| C/C=C(\C[C@H](Br)[C@@H](O)OC)OCl | 56.6 ± 2.2 | -25.8 ± 0.8 | addition |

---

# C=C/C=C(/C(=O)CC#N)[N+](=O)[O-]

| product | barrier (kcal/mol) | reaction energy (kcal/mol) | kind |
|---|---|---|---|
| N#CCC(=O)C1=[N+]([O-])OCC=C1 | 28.5 ± 0.8 | -1.7 ± 0.8 | ring closure (ring of 6) |
| C=CC1O[N+]([O-])=C1C(=O)CC#N | 43.4 ± 0.8 | +15.4 ± 0.9 | ring closure (ring of 4) |
| C=CC=C=[N+]([O-])OC(=O)CC#N | 54.2 ± 0.8 | +33.3 ± 0.8 | [1,3] shift of a group |
| C=C/C=C(\ON=O)C(=O)CC#N | 55.7 ± 0.8 | -5.0 ± 0.8 | [1,2] shift of a group |

---

# CCC1=CC(NC)=NC1

| product | barrier (kcal/mol) | reaction energy (kcal/mol) | kind |
|---|---|---|---|
| CCC1C=NC(NC)=C1 | 34.9 ± 0.6 | +9.1 ± 0.6 | [1,5] hydrogen shift |
| CCc1c[nH]c(NC)c1 | 44.4 ± 0.6 | -1.1 ± 0.6 | [1,5] hydrogen shift |
| CCC1=C/C(=N\C)NC1 | 54.5 ± 0.6 | +4.2 ± 0.6 | [1,3] hydrogen shift |
| CNC1=CC2(CC2)CN1 | 82.3 ± 0.6 | +26.4 ± 0.6 |  |
| C/C=C1\C=C(NC)NC1 | 88.8 ± 0.7 | +11.5 ± 0.6 | [1,5] hydrogen shift |
| C=C(CC)CN=C=NC | 93.5 ± 0.6 | +26.9 ± 0.6 |  |

---

# CC(F)(Br)C#N.O=C1C=C[C]S1

| product | barrier (kcal/mol) | reaction energy (kcal/mol) | kind |
|---|---|---|---|
| N#C[C@](F)(Br)C[C@H]1C=CC(=O)S1 | 27.0 ± 2.2 | -73.3 ± 2.2 | addition |

---

# CCC1(F)OC=C1O

| product | barrier (kcal/mol) | reaction energy (kcal/mol) | kind |
|---|---|---|---|
| CC/C(F)=C(/O)C=O | 25.7 ± 0.6 | -24.1 ± 0.6 | ring opening |
| CCC1(F)OCC1=O | 62.3 ± 0.6 | -19.5 ± 0.6 |  |
| C/C=C1/OC=C1O.F | 68.3 ± 0.6 | +20.4 ± 0.6 | loss of hydrogen fluoride |
| C#CO.CCC(=O)F | 70.3 ± 0.6 | +6.2 ± 0.6 | retro-[2+2] cycloaddition |

---

# CP/C(O)=N\O.N=NCCCO

| product | barrier (kcal/mol) | reaction energy (kcal/mol) | kind |
|---|---|---|---|
| CPC(O)(N=O)NNCCCO | 30.1 ± 0.8 | +3.1 ± 0.8 | addition |

---

# C#C[C@H]1C(C)=C[C@H]1CC

| product | barrier (kcal/mol) | reaction energy (kcal/mol) | kind |
|---|---|---|---|
| C#C/C=C(C)\C=C\CC | 34.6 ± 0.4 | -12.7 ± 0.4 | ring opening |

---

# CC(=O)C1(Br)CC[SiH2]1

| product | barrier (kcal/mol) | reaction energy (kcal/mol) | kind |
|---|---|---|---|
| CC1=C(Br)CC[SiH2]O1 | 20.4 ± 0.6 | -30.2 ± 0.6 | [1,3] shift of a group |
| CC(=O)[C@H]1CC[Si@H]1Br | 50.9 ± 0.6 | -37.3 ± 0.6 |  |